Loss of ketene, calculated (gas phase, no zero-point energy; products apart; closed-shell steps only)

reaction energy, barrier in kcal/mol
C=CC(O)(CC)C(=C)O>>C/C=C(/O)CC.C=C=O  +12.2 ± 0.4  45.5 ± 0.4
C=C(O)C(C)(CC)N=C=O>>C=C=O.CCC(C)N=C=O  +15.9 ± 0.7  99.4 ± 0.7
C=C(O)C(Cl)(C=O)COC>>C=C=O.COC/C(Cl)=C\O  +20.7 ± 0.7  40.4 ± 0.7
C=C(O)OC#CC(O)NC>>C=C=O.CNC(O)C=C=O  -24.4 ± 0.7  25.9 ± 0.7
C=C(O)O[C@H]1C[C@@H]1C>>C=C=O.C[C@H]1C[C@@H]1O  +14.9 ± 0.3  45.9 ± 0.3
CCCC(C)CC(C)=O>>C=C=O.CCCC(C)C  +28.0 ± 0.4  90.3 ± 0.4
C=C(Br)OCC=O>>C=C=O.CC(=O)Br  -12.8 ± 0.5  54.7 ± 0.5
C=C(O)OC#CC(O)NC>>C=C=O.CNC(O)C#CO  +9.0 ± 0.7  48.6 ± 0.7
CCC(C)(C#N)COC(C)=O>>C=C=O.CCC(C)(C#N)CO  +40.2 ± 0.8  75.9 ± 0.8
C=CC(O)(CC=O)C(=O)CC>>C/C=C(\O)C(=O)CC.C=C=O  +13.8 ± 0.5  71.1 ± 0.5
C=C(O)[C@](C)(CC)[C@@H](C)Br>>C=C=O.CC[C@H](C)[C@@H](C)Br  +16.1 ± 0.7  89.3 ± 0.7
C=C(O)C(C)(CC)N=C=O>>C=C=O.CC/C(C)=N/C=O  +29.3 ± 0.7  80.1 ± 2.1